[1,2] hydrogen shift: 6 computed examples (gas phase, no zero-point energy; closed-shell steps only)

barrier, reaction energy in kcal/mol
C/C(=N\O)C(C)(C)C | C/C(=[NH+]\[O-])C(C)(C)C | 55.0 ± 0.6 | 11.0 ± 0.6
C/C(=N\O)P(C)C | C/C(=[NH+]\[O-])P(C)C | 57.4 ± 0.5 | 7.6 ± 0.5
FC1OC=C1Br | FC1=[O+][CH-]C1Br | 73.1 ± 0.4 | 43.7 ± 2.0
O/N=C(\CCl)Cc1ccco1 | [O-]/[NH+]=C(\CCl)Cc1ccco1 | 56.8 ± 0.8 | 10.1 ± 0.8
COC/C(=N/O)SC | COC/C(=[NH+]/[O-])SC | 59.8 ± 0.6 | 12.0 ± 0.6
C/C(=N/O)B(O)O | CC([NH+]=O)=[B-](O)O | 51.5 ± 0.5 | 3.8 ± 0.5